Calculated barriers (gas phase, no zero-point energy; from a machine-learned potential, ±0.7 kcal/mol)

CC(N)([O-])CCC#N
→ CC(N)(O)C[CH-]C#N: activation energy 9 kcal/mol
→ CC(=N)[O-].CCC#N: activation energy 29 kcal/mol
→ CC(N)(O)[CH-]CC#N: activation energy 43 kcal/mol
→ [CH2-]C(N)(O)CCC#N: activation energy 43 kcal/mol
→ CC1(N)CO1.[CH2-]C#N: activation energy 52 kcal/mol


CC(N)([O-])CO
→ CC(N)(O)C[O-]: activation energy 4 kcal/mol
→ C.N=C([O-])CO: activation energy 41 kcal/mol
→ [CH2-]C(N)(O)CO: activation energy 45 kcal/mol
→ CC(N)(O)[CH-]O: activation energy 54 kcal/mol


CC(N)([O-])Cc1ccncc1
→ C=C1C=C[N-]C=C1.CC(N)=O: activation energy 12 kcal/mol
→ CC(N)(O)CC1=C=C[N-]C=C1: activation energy 15 kcal/mol
→ CC(N)(O)C=C1C=C[N-]C=C1: activation energy 33 kcal/mol
→ C.N=C([O-])Cc1ccncc1: activation energy 37 kcal/mol
→ [CH2-]C(N)(O)Cc1ccncc1: activation energy 45 kcal/mol


CC(N)([O-])COC(F)(F)F
→ CC1(N)CO1.[O-]C(F)(F)F: activation energy 9 kcal/mol
→ CC(=N)[O-].COC(F)(F)F: activation energy 27 kcal/mol
→ CC(N)(O)[CH-]OC(F)(F)F: activation energy 39 kcal/mol
→ C.N=C([O-])COC(F)(F)F: activation energy 40 kcal/mol
→ [CH2-]C(N)(O)COC(F)(F)F: activation energy 43 kcal/mol
→ CC1(N)COC(F)(F)O1.[F-]: activation energy 52 kcal/mol


COC(=O)CC(C)(N)[O-]
→ C=C([O-])OC.CC(N)=O: activation energy 7 kcal/mol
→ COC(N)([O-])CC(C)=O: activation energy 24 kcal/mol
→ CO/C([O-])=C/C(C)(N)O: activation energy 28 kcal/mol
→ [CH2-]C(N)(O)CC(=O)OC: activation energy 43 kcal/mol


CC(N)([O-])Cc1ccc(C#N)cc1
→ CC(N)=O.[CH2-]c1ccc(C#N)cc1: activation energy 11 kcal/mol
→ CC(N)(O)Cc1[c-]cc(C#N)cc1: activation energy 13 kcal/mol
→ CC(N)(O)[CH-]c1ccc(C#N)cc1: activation energy 34 kcal/mol
→ C.N#Cc1ccc(CC(=N)[O-])cc1: activation energy 37 kcal/mol
→ [CH2-]C(N)(O)Cc1ccc(C#N)cc1: activation energy 45 kcal/mol
→ CC1(N)CO1.N#Cc1cc[c-]cc1: activation energy 67 kcal/mol


CC(N)([O-])CC(=O)O
→ C=C([O-])O.CC(N)=O: activation energy 13 kcal/mol
→ CC(N)(O)/C=C(\[O-])O: activation energy 29 kcal/mol
→ CC(N)(O)/C=C(/[O-])O: activation energy 29 kcal/mol
→ [CH2-]C(N)(O)CC(=O)O: activation energy 44 kcal/mol


CN(C)CC(C)(N)[O-]
→ CC(=N)[O-].CN(C)C: activation energy 31 kcal/mol
→ CN(C)[CH-]C(C)(N)O: activation energy 43 kcal/mol